Lowest calculated barriers found (gas phase, electronic energies; products apart; closed-shell steps only; machine-learned potential)

reaction, barrier, reaction energy (kJ/mol)
CC(C)(Cl)C1C[SiH2]1>>C[C@@H](CCl)[C@H]1C[SiH2]1  244 ± 2  18 ± 2
CC(C)(Cl)C1C[SiH2]1>>CC(C)(Cl)CC=[SiH2]  271 ± 2  43 ± 2
CC(C)(Cl)C1C[SiH2]1>>C/[SiH]=C/C(C)(C)Cl  289 ± 9  3 ± 2
CC(C)(Cl)C1C[SiH2]1>>CC(=[SiH2])C(C)(C)Cl  289 ± 2  45 ± 2
C[C@@H](N=O)[C@](C)(C=O)CS>>CC1=NO[C@H](O)[C@]1(C)CS  139 ± 3  -119 ± 3
C[C@@H](N=O)[C@](C)(C=O)CS>>C/C(=C\O)C(C)N=O.C=S  176 ± 3  135 ± 3
C[C@@H](N=O)[C@](C)(C=O)CS>>C[C@@H](N=O)[C@@]1(C)CS[C@H]1O  192 ± 3  7 ± 3
C[C@@H](N=O)[C@](C)(C=O)CS>>C=S.C[C@H](C=O)[C@@H](C)N=O  344 ± 3  109 ± 3
C[C@@H](N=O)[C@](C)(C=O)CS>>C[C@@H](CSC=O)[C@@H](C)N=O  347 ± 3  -35 ± 3
C[C@@H](N=O)[C@](C)(C=O)CS>>C[C@@H](N=O)[C@]1(C)COSC1  368 ± 3  39 ± 3
C[C@@H](N=O)[C@](C)(C=O)CS>>CC[C@](S)(C=O)[C@@H](C)N=O  377 ± 3  0 ± 3